Computed reactions and their energies (gas phase, electronic energies; products apart; ±0.5 kcal/mol)

Reactions of CC(Cl)C[SiH3]

| product | reaction energy (kcal/mol) | kind |
|---|---|---|
| C=CC.[SiH3]Cl | -3 | loss of propene |
| C=CC[SiH3].Cl | +20 | loss of hydrogen chloride |
| C/C=C/[SiH3].Cl | +18 | loss of hydrogen chloride |
| CC([SiH3])CCl | +3 |  |
| [SiH3]CCCCl | +2 |  |
| ClC1C[SiH2]C1.[H][H] | +30 | loss of hydrogen |

Reactions of CCN(O)/C=C1/C=CC1

| product | reaction energy (kcal/mol) | kind |
|---|---|---|
| C=C.O/N=C\C1C=CC1 | +13 | loss of ethylene |